CCC(=O)SC with 4 partners: lowest calculated barriers found (electronic energies, gas phase; reactants and products apart; closed-shell steps only)

| partner | products | barrier (kJ/mol) | reaction energy (kJ/mol) |
|---|---|---|---|
| dimethylamine | CCC(=O)N(C)C.CS | 109 ± 3 | -26 ± 3 |
| methyl vinyl ether | C/C=C(\OCCOC)SC | 222 ± 3 | 39 ± 3 |
| 2-methoxybutadiene | CCC(=O)SCC/C=C(\C)OC | 224 ± 9 | -94 ± 4 |
| trimethylphosphine | CCC(=O)CP(C)C.CS | 292 ± 3 | 29 ± 3 |